[1,4] hydrogen shift: 6 computed examples (gas phase, electronic energies; closed-shell steps only; ±0.6 kcal/mol)

barrier in kcal/mol
- C/C=C(\N)C#COC → C=[O+]/[C-]=C/C(N)=C/C: 62.6
- C/N=C(/CF)C[SiH3] → C/[NH+]=C(/CF)C[SiH2-]: 64.6
- C/N=C(\C[Si](C)(C)C)C(C)=O → C=C([O-])/C(C[Si](C)(C)C)=[NH+]/C: 42.3
- C=C1SC/C(=C\C)CC1O → C/C=C1\C[S+]=C(C)C([O-])C1: 58.5
- CC/C(=N\C)C(C)=O → C=C([O-])/C(CC)=[NH+]/C: 44.8
- C/N=C/C[N+](=O)[O-] → C[N+]#CCN([O-])O: 61.1